Computed activation energies (electronic energies, gas phase; ±0.5 kcal/mol)

Cl[CH:2](CCC[O-:1])c1ccccc1>>Cl[C-:2](CCC[OH:1])c1ccccc1
broken C2–H3; formed O1–H3
Ea = 10.5 kcal/mol

[O-][CH2:1][CH2:2][CH2:3][CH:4](Cl)c1ccccc1>>Cl[CH-:4]c1ccccc1.O=[CH2:1].[CH2:2]=[CH2:3]
broken C1–C2, C3–C4
Ea = 56.6 kcal/mol

Cl[CH:3](c1ccccc1)[CH2:2]CC[O-:1]>>C1C[CH2:2][O:1]1.Cl[CH-:3]c1ccccc1
broken C2–C3; formed O1–C2
Ea = 57.1 kcal/mol

ClC(CC[CH2:2][O-:1])c1ccccc1>>ClC(CC[CH-:2][OH:1])c1ccccc1
broken C2–H3; formed O1–H3
Ea = 63.9 kcal/mol

Cl[CH:2](Br)CCC[O-:1]>>Cl[C-:2](Br)CCC[OH:1]
broken C2–H3; formed O1–H3
Ea = 8.5 kcal/mol

Br[CH:3]([CH2:2]CC[O-:1])[Cl:4]>>Br/[CH:3]=[CH:2]/CC[OH:1].[Cl-:4]
broken C2–H5, C3–Cl4; formed O1–H5
Ea = 14.0 kcal/mol

Br[CH:3]([CH2:2]CC[O-:1])[Cl:4]>>Br/[CH:3]=[CH:2]\CC[OH:1].[Cl-:4]
broken C2–H5, C3–Cl4; formed O1–H5
Ea = 15.8 kcal/mol

Cl[CH:3]([CH2:2]CC[O-:1])[Br:4]>>Cl/[CH:3]=[CH:2]/CC[OH:1].[Br-:4]
broken C2–H5, C3–Br4; formed O1–H5
Ea = 19.6 kcal/mol

[O-][CH2:1][CH2:2]C[CH:3](Cl)[Br:4]>>Cl[CH:3]1C[CH2:2]1.O=[CH2:1].[Br-:4]
broken C1–C2, C3–Br4; formed C2–C3
Ea = 30.8 kcal/mol

ClC(Br)C[CH2:2]C[O-:1]>>ClC(Br)C[CH-:2]C[OH:1]
broken C2–H3; formed O1–H3
Ea = 46.1 kcal/mol